Calculated reactions and barriers (gas phase, no zero-point energy; reactants and products apart; closed-shell steps only; from a machine-learned potential)

C=C1N[C:1](=[C:2]=O)S1.COB1[CH:3]=[C:4]1C>>C=C1N[C@:1]2(S1)[C:2](=O)[C@:4]1(C)B(OC)[C@H:3]21
formed C1–C3, C2–C4
barrier 11.6 ± 0.9 kcal/mol, ΔE -44.1 ± 0.9 kcal/mol

COB1C=C1C.O=C=C1SC(=[CH2:1])[NH:2]1>>COB1C=C1C.O=C=C1SC([CH3:1])=[N:2]1
broken N2–H3; formed C1–H3
barrier 64.8 ± 0.9 kcal/mol, ΔE -16.5 ± 0.9 kcal/mol

* * *

B/C(=[N:1]\C)[NH:2]C(C)C=O>>B/C([NH:1]C)=[N:2]\C(C)C=O
broken N2–H3; formed N1–H3
barrier 46.2 ± 0.6 kcal/mol, ΔE 0.8 ± 0.6 kcal/mol

B/C(NC(C)[CH:2]=O)=[N:1]\C>>[BH2-]=C(NC(C)[C:2]#[O+])[NH:1]C
broken C2–H3; formed N1–H3
barrier 46.4 ± 2.1 kcal/mol, ΔE 24.9 ± 2.1 kcal/mol

* * *

C[CH2:1][CH:2](C)[CH2:3]C=[S:4]>>C(=[CH2:3])[SH:4].C/[CH:1]=[CH:2]/C
broken C1–H5, C2–C3; formed S4–H5
barrier 47.7 ± 0.5 kcal/mol, ΔE 24.3 ± 0.5 kcal/mol

CC[CH:1]([CH3:2])[CH2:3]C=[S:4]>>C(=[CH2:3])[SH:4].CC[CH:1]=[CH2:2]
broken C1–C3, C2–H5; formed S4–H5
barrier 50.0 ± 0.5 kcal/mol, ΔE 26.8 ± 0.5 kcal/mol

CCC(C)[CH2:1]C=[S:2]>>CCC(C)/[CH:1]=C/[SH:2]
broken C1–H3; formed S2–H3
barrier 59.3 ± 0.5 kcal/mol, ΔE 0.2 ± 0.5 kcal/mol

CC(C[CH:2]=[S:3])[CH2:1]C>>C[C@H]1C[C@@H:2]([SH:3])[C@@H:1]1C
broken C1–H4; formed C1–C2, S3–H4
barrier 69.0 ± 0.5 kcal/mol, ΔE 0.9 ± 0.5 kcal/mol

* * *

CC(C)(Cl)C[BH2-:5][O+:1](CO)[CH2:2][CH:3]=[S:4]>>CC(C)(Cl)C[BH:5][O:1]CO.[CH2:2]1[CH2:3][S:4]1
broken O1–C2, B5–H6; formed C2–S4, C3–H6
barrier 22.8 ± 0.9 kcal/mol, ΔE -38.6 ± 0.8 kcal/mol

* * *

CC[C@@:1]12CS[C@@H:2]([CH2:3]1)[C:4]2=O>>CC[C:1](CS[CH:2]=[C:4]=O)=[CH2:3]
broken C1–C4, C2–C3
barrier 39.0 ± 0.7 kcal/mol, ΔE 13.4 ± 0.7 kcal/mol

CC[C@@:1]12CS[C@@H:2]([CH2:3]1)[C:4]2=O>>CC[C:1](CS[CH:2]=[CH2:3])=[C:4]=O
broken C1–C3, C2–C4
barrier 44.0 ± 0.6 kcal/mol, ΔE 15.1 ± 0.7 kcal/mol

CC[C@:1]12C[C@H](S[CH2:2]1)[C:3]2=O>>CC[C:1]1=[CH:2]SC([CH:3]=O)C1
broken C1–C3, C2–H4; formed C3–H4
barrier 61.6 ± 2.1 kcal/mol, ΔE -9.2 ± 0.7 kcal/mol

* * *

CC(=[S:1])[CH:2](F)[NH:3][NH2:4]>>C/C([SH:1])=[CH:2]/F.[NH:3]=[NH:4]
broken C2–N3, N4–H5; formed S1–H5
barrier 38.1 ± 0.5 kcal/mol, ΔE 25.5 ± 0.5 kcal/mol

C[C:1](C(F)N[NH2:3])=[S:2]>>C[C@@:1]1([SH:2])[C@@H](F)N[NH:3]1
broken N3–H4; formed C1–N3, S2–H4
barrier 40.7 ± 0.6 kcal/mol, ΔE 8.9 ± 0.5 kcal/mol

CC(=[S:1])[CH:2](F)N[NH2:3]>>C/C([SH:1])=[C:2](\F)N[NH2:3]
broken C2–H4, N3–H5; formed S1–H5, N3–H4
barrier 48.9 ± 0.5 kcal/mol, ΔE 1.5 ± 0.5 kcal/mol

C[C:1](=S)C(F)[NH:2]N>>C[C@H:1]([S-])[C@@H](F)[N:2]=[NH2+]
broken N2–H3; formed C1–H3
barrier 51.0 ± 0.5 kcal/mol, ΔE 20.8 ± 0.5 kcal/mol

C[C:1](=S)C(F)N[NH2:2]>>C[C@@H:1]([S-])[C@@H](F)[NH+]=[NH:2]
broken N2–H3; formed C1–H3
barrier 51.8 ± 2.1 kcal/mol, ΔE 40.9 ± 2.1 kcal/mol

* * *

CC[C@@:1]1(C)[CH2:2][C@@H](C)[C:3](C)=C[O:4]1>>CC/[C:1](C)=[CH:2]/[C@@H](C)[C@H:3](C)C=[O:4]
broken C1–O4, C2–H5; formed C3–H5
barrier 72.0 ± 0.4 kcal/mol, ΔE 10.6 ± 0.4 kcal/mol

CC[C@:1]1([CH3:2])OC=C(C)[C@H](C)[CH2:3]1>>CC[C:1]1=[CH:3]C(C)C(C)=CO1.[CH4:2]
broken C1–C2, C3–H4; formed C2–H4
barrier 114.9 ± 0.5 kcal/mol, ΔE 17.4 ± 0.4 kcal/mol

* * *

BrC1C[N:4]=C1[OH:3].C[C:1](C)=[C:2]=CCl>>C[CH:1](C)/[C:2](=C/Cl)[N:4]1CC(Br)C1=[O:3]
broken O3–H5; formed C1–H5, C2–N4
barrier 23.6 ± 0.9 kcal/mol, ΔE -51.5 ± 0.8 kcal/mol

BrC1C[N:4]=C1[OH:3].CC(C)=[C:1]=[CH:2]Cl>>CC(C)=[C:1]([CH2:2]Cl)[N:4]1CC(Br)C1=[O:3]
broken O3–H5; formed C1–N4, C2–H5
barrier 35.4 ± 0.8 kcal/mol, ΔE -53.2 ± 0.8 kcal/mol

BrC1CN=C1[OH:3].C[C:1](C)=[C:2]=CCl>>C[CH:1](C)/[C:2](=C/Cl)[O:3]C1=NCC1Br
broken O3–H4; formed C1–H4, C2–O3
barrier 56.0 ± 0.8 kcal/mol, ΔE -25.8 ± 0.8 kcal/mol

* * *

C=C[CH:2](C)C#[CH:1].OC1CC[CH:4]=[CH:3]1>>C=C[C:2](C)=C=[CH:1][C@@H:3]1[C@H](O)CC[CH2:4]1
broken C2–H5; formed C1–C3, H5–C4
barrier 30.5 ± 0.6 kcal/mol, ΔE -31.5 ± 0.5 kcal/mol

C=CC(C)[C:2]#[CH:1].OC1C[CH2:4]C=[CH:3]1>>C=C[C@@H](C)[C:2](=[CH2:1])[C@H:3]1C=[CH:4]C[C@H]1O
broken C4–H5; formed C1–H5, C2–C3
barrier 35.0 ± 0.5 kcal/mol, ΔE -37.1 ± 0.5 kcal/mol

* * *

C[Si@H]1OC(=[O:5])[CH2:4][C@:2]1([BH:1]C)[OH:3]>>C[SiH]1[O+]=C([OH:5])[CH2:4][BH-:1](C)[C:2]1=[O:3]
broken C2–C4, O3–H6; formed B1–C4, O5–H6
barrier 50.8 ± 0.7 kcal/mol, ΔE 23.8 ± 0.7 kcal/mol

CB[C@]1(O)C[C:1](=O)[O:2][Si@@H:3]1C>>CBC(O)(C[CH:1]=O)[Si:3](C)=[O:2]
broken C1–O2, Si3–H4; formed C1–H4
barrier 61.3 ± 0.7 kcal/mol, ΔE 37.3 ± 0.7 kcal/mol

CB[C@@]1(O)[Si@@H](C)OC(=[O:2])[CH2:1]1>>CB[C@@]1(O)[Si@@H](C)OC([OH:2])=[CH:1]1
broken C1–H3; formed O2–H3
barrier 72.0 ± 0.7 kcal/mol, ΔE 20.0 ± 0.7 kcal/mol

* * *

C[C:4]1=C([C:3](=O)[S:2]N=[CH2:1])C1>>C[C:4]1([CH2:1]N=[S:2])CC1=[C:3]=O
broken S2–C3; formed C1–C4
barrier 31.8 ± 0.7 kcal/mol, ΔE 7.6 ± 2.1 kcal/mol

CC1=[C:3](C(=O)S[N:2]=[CH2:1])[CH2:4]1>>CC1=[CH:4][C:3]12C(=O)S[N:2]2[CH3:1]
broken C4–H5; formed C1–H5, N2–C3
barrier 42.6 ± 0.6 kcal/mol, ΔE -5.2 ± 0.6 kcal/mol

C=NSC(C1=C([CH3:2])C1)=[O:1]>>C=NS/C(=C1\CC1=[CH2:2])[OH:1]
broken C2–H3; formed O1–H3
barrier 43.9 ± 0.6 kcal/mol, ΔE 9.2 ± 0.6 kcal/mol

C=NSC(C1=C(C)[CH2:2]1)=[O:1]>>C=NS/C(=C1C(C)=[CH:2]\1)[OH:1]
broken C2–H3; formed O1–H3
barrier 66.3 ± 0.6 kcal/mol, ΔE 19.0 ± 0.6 kcal/mol

* * *

CSC1S[CH:4]=[CH:3]1.C[CH:1](C)/C=[N:2]/N>>CS[C@@H]1S[CH2:4][C@H:3]1[N:2](N)C=[C:1](C)C
broken C1–H5; formed N2–C3, H5–C4
barrier 37.6 ± 0.9 kcal/mol, ΔE -14.3 ± 0.8 kcal/mol

CC(C)/C=N/[NH2:1].CSC1S[CH:3]=[CH:2]1>>CS[C@@H]1S[C@H:3]([NH:1]/N=C/C(C)C)[CH2:2]1
broken N1–H4; formed N1–C3, H4–C2
barrier 44.9 ± 0.8 kcal/mol, ΔE -25.0 ± 0.8 kcal/mol